Retro-[2+2] cycloaddition: 6 computed examples (electronic energies, gas phase; products apart; closed-shell steps only)

(barrier, reaction energy; kJ/mol)
S=C1CC(CBr)O1 → C=CCBr.O=C=S: 165 ± 2, -64 ± 2
S=C1CC(CBr)O1 → C=C=S.O=CCBr: 248 ± 2, 112 ± 2
O=C=C1CCC1=O → C=C.O=C=C=C=O: 254 ± 1, 60 ± 1
CO[C@]1(C)CO[C@@H]1F → C=C(C)OC.O=CF: 258 ± 2, -31 ± 2
CC[N+]1([BH-](C)C2=C(O)S2)CCO1 → C=O.C=[N+](CC)[BH-](C)C1=C(O)S1: 183 ± 9, -86 ± 4
C=C(CC(F)F)C1(C)CCN1 → C=C.C=C(CC(F)F)C(C)=N: 217 ± 9, 37 ± 3